Calculated reactions, lowest barriers found (gas phase, no zero-point energy; products apart)

Reactions of C=C1OCC1NOCl

| product | barrier (kcal/mol) | reaction energy (kcal/mol) |
|---|---|---|
| C=C(/C=[NH+]/[O-])OCCl | 36.0 ± 2.1 | -40.6 ± 0.6 |
| C=C(OCl)OCC=N | 59.3 ± 0.6 | -31.9 ± 0.6 |
| C=C=O.C=CNOCl | 65.4 ± 0.6 | +10.3 ± 0.6 |